Easiest reactions found, calculated (electronic energies, gas phase; products apart)

product, reaction energy, barrier (eV)

CC1CON(C)C(=C=O)C1
C/N=C(\C=O)CC(C)C=O	-1.55 ± 0.03	1.41 ± 0.03
C/N=C1/CC(C)COC1=O	-2.39 ± 0.03	1.58 ± 0.09
C=NC(=C=O)CC(C)CO	-0.99 ± 0.03	2.25 ± 0.03
C=NOCC(C)CC#CO	1.40 ± 0.03	2.68 ± 0.03
C=CCON(C)C(=C)C=O	0.66 ± 0.03	2.78 ± 0.09

* * *

C/C=C1\CC(C)=NC(=S)O1
C[C@H]1C(=O)C[C@]1(C)N=C=S	-0.27 ± 0.03	1.68 ± 0.03
C=CC(=O)CC(C)N=C=S	-0.28 ± 0.03	3.11 ± 0.03

* * *

CO[C@]1(O)OCCC[C@]1(C)Cl
COC(=O)C(C)(Cl)CCCO	-0.04 ± 0.03	1.79 ± 0.03
CC1(Cl)CCCOC1=O.CO	0.39 ± 0.03	1.96 ± 0.03
C=C1CCCOC1(O)OC.Cl	0.94 ± 0.03	2.51 ± 0.03
COC1(O)OCCC=C1C.Cl	0.78 ± 0.03	2.55 ± 0.03
CO[C@]1(O)OCC[C@H](Cl)[C@@H]1C	0.02 ± 0.03	2.96 ± 0.04

* * *

CN[C@H]1C(C)=C[C@@H]1O
CN/C=C(C)/C=C/O	-0.53 ± 0.02	0.92 ± 0.02
CN/C=C(C)\C=C/O	-0.71 ± 0.02	2.01 ± 0.02
C=N.CC1=CC(O)C1	0.79 ± 0.02	2.60 ± 0.02
C=C(C)C(C=O)NC	-0.56 ± 0.02	3.27 ± 0.02